Loss of isocyanic acid, calculated reaction energy and barrier (gas phase, electronic energies; products apart; closed-shell steps only; machine-learned potential, ±0.5 kcal/mol)

(reaction energy, barrier; kcal/mol)
- CCC(N)(OC#N)C(=O)F → C/C=C(\N)C(=O)F.N=C=O: -13.0, 17.5
- CNSC(O)N=C=O → CNSC=O.N=C=O: 2.8, 38.1
- N#CO[C@@H]1C[C@@H]1S → N=C=O.SC1C=C1: 14.0, 49.8
- C[N+](=O)/C=C(\N)[O-] → N=C=O.[CH]N(C)O: 52.0, 50.5
- NC(=O)SCC(O)(C=O)C=S → N=C=O.O=CC(O)(C=S)CS: 18.6, 53.4
- N#CCC(N)=O → CC#N.N=C=O: 13.3, 84.7